Partners for COC(=O)/C=C/N: lowest calculated barriers found (electronic energies, gas phase; reactants and products apart; closed-shell steps only; machine-learned potential)

| partner | products | barrier (kcal/mol) | reaction energy (kcal/mol) |
|---|---|---|---|
| dimethylborane | COC(=O)C(CN)B(C)C | -0.6 ± 0.7 | -27.1 ± 0.7 |
| ozone | COC(=O)C(C=N)OOO | 5.7 ± 2.1 | -36.2 ± 0.7 |
| cyclopentadiene | COC(=O)[C@H]1[C@H](N)[C@@H]2C=C[C@H]1C2 | 24.6 ± 0.8 | -19.4 ± 0.8 |
| hydrogen fluoride | COC(O)(F)/C=C/N | 31.8 ± 0.6 | +8.5 ± 0.6 |
| 2-methoxybutadiene | C=C[C@H](C[C@@H](C=N)C(=O)OC)OC | 39.4 ± 0.9 | -10.5 ± 0.9 |
| imidazole | COC(=O)C[C@H](N)[C@@H]1C=NC=N1 | 40.9 ± 0.9 | -1.6 ± 0.8 |
| trimethylphosphine | CO.CP(C)CC(=O)/C=C/N | 81.5 ± 0.8 | +12.5 ± 0.8 |